Calculated reaction path (gas phase, electronic energies; machine-learned potential, ±0.03 eV)

CCC#C/C(C=O)=C/N → CCC#C/C(C=N)=C/O ([1,5] hydrogen shift)

Start (Å)
C 0.708 -0.419 -3.352
C -0.446 -0.921 -2.486
C -0.329 -0.475 -1.098
C -0.213 -0.102 0.047
C -0.061 0.359 1.390
C 0.828 1.469 1.658
O 1.034 1.944 2.772
C -0.749 -0.243 2.414
N -0.670 0.118 3.699
H 1.660 -0.778 -2.967
H 0.593 -0.769 -4.377
H 0.735 0.669 -3.360
H -1.396 -0.575 -2.898
H -0.475 -2.012 -2.506
H 1.338 1.889 0.779
H -1.409 -1.071 2.191
H -1.201 -0.364 4.396
H -0.060 0.890 3.933

Saddle point (Å), 0.41 eV above the start
C 0.696 -0.434 -3.351
C -0.460 -0.936 -2.487
C -0.340 -0.488 -1.100
C -0.209 -0.099 0.038
C -0.069 0.347 1.384
C 0.766 1.408 1.720
O 0.912 1.833 2.923
C -0.782 -0.277 2.444
N -0.627 0.161 3.661
H 1.647 -0.795 -2.966
H 0.583 -0.781 -4.377
H 0.726 0.654 -3.356
H -1.407 -0.589 -2.901
H -0.490 -2.026 -2.508
H 1.331 1.917 0.942
H -1.443 -1.108 2.223
H -1.149 -0.306 4.386
H 0.202 1.125 3.563

Product (Å), +0.27 eV from the start
C 0.690 -0.435 -3.333
C -0.462 -0.937 -2.464
C -0.342 -0.486 -1.079
C -0.203 -0.089 0.055
C -0.061 0.360 1.402
C 0.767 1.404 1.696
O 0.965 1.891 2.907
C -0.805 -0.301 2.459
N -0.699 0.081 3.684
H 1.643 -0.794 -2.948
H 0.576 -0.785 -4.357
H 0.718 0.653 -3.341
H -1.413 -0.592 -2.876
H -0.492 -2.027 -2.483
H 1.327 1.905 0.918
H -1.450 -1.125 2.158
H -1.275 -0.469 4.310
H 0.401 1.352 3.528

Bond lengths, start to saddle to product (Å; atoms in order): N9–H18 1.01, 1.28, 1.69; O7–H18 1.91, 1.19, 1.00